Addition, calculated (gas phase, no zero-point energy; relative to separate molecules; closed-shell steps only; machine-learned potential)

(barrier, reaction energy; kcal/mol)
COC(=O)/C=C/CO.Cl | COC(O)(Cl)/C=C/CO | 21 ± 1 | +9 ± 1
C=CC(=O)OC.OO | COC(=O)C(C)OO | 45 ± 1 | -21 ± 1
COC(=O)/C=C/CCO.P | COC(O)(P)/C=C/CCO | 54 ± 1 | +8 ± 1
BO.C=CC(=O)OC | BOC/C=C(\O)OC | 35 ± 1 | +11 ± 1
COC(=O)/C=C\OC(F)(F)F.CS | COC(O)(/C=C\OC(F)(F)F)SC | 41 ± 1 | +6 ± 1
COC(=O)/C=C/C#N.Cl | COC(O)(Cl)/C=C/C#N | 24 ± 1 | +8 ± 1
COC(=O)/C=C\CCO.CP(C)C | CO/C(O)=C\C(CCO)CP(C)C | 92 ± 1 | +9 ± 1
C=CO.COC(=O)/C=C\C#N | COC(=O)/C=C\C(=N)CC=O | 23 ± 1 | -16 ± 1
COC(=O)/C=C/CO.F | COC(=O)C(F)CCO | 55 ± 1 | -10 ± 1
C=CCC=C=S.CSC(=N)Br | CS/C(Br)=N/C(C)CC=C=S | 54 ± 1 | -25 ± 1
C/C=C/C(=O)OC.C1=CCC=C1 | C/C=C/C(=O)OCC1C=CCC1 | 58 ± 1 | -21 ± 1
COC(=O)/C=C/B(O)O.O=[O+][O-] | O=C(/C=C/B(O)O)OCOOO | 27 ± 2 | -47 ± 1
C=CC(=O)OC.c1ccncc1 | CO/C(O)=C/Cc1cccnc1 | 51 ± 1 | 0 ± 1
COC(=O)/C=C/Oc1ccccc1.[SiH4] | CO/C(=C/COc1ccccc1)O[SiH3] | 33 ± 1 | -23 ± 1
COC(=O)/C=C/CC(=O)O.O=CO | COC(=O)CC(CC(=O)O)OC=O | 32 ± 1 | -16 ± 1